Lowest calculated barriers found (electronic energies, gas phase; products apart; closed-shell steps only; from a machine-learned potential)

From C=C(OC)C(N)C=S
1. C=C(OC)C1(N)CS1; barrier 1.57 ± 0.03 eV; reaction energy -0.20 ± 0.02 eV
2. C=C(OC)[C@@H]1N[C@H]1S; barrier 1.98 ± 0.02 eV; reaction energy +0.47 ± 0.03 eV
3. C=C(OC)C([NH3+])[C-]=S; barrier 2.63 ± 0.02 eV; reaction energy +2.56 ± 0.02 eV  ([1,3] hydrogen shift)
4. C#COC.N/C=C/S; barrier 2.94 ± 0.02 eV; reaction energy +2.06 ± 0.02 eV
From CC/N=C(/S)C(=S)SSCO
1. CCNC(=S)C(=S)SSCO; barrier 1.15 ± 0.03 eV; reaction energy -0.73 ± 0.03 eV  ([1,3] hydrogen shift)
2. C=O.CC/N=C(/S)C(=[SH+])S[S-]; barrier 1.40 ± 0.03 eV; reaction energy +1.04 ± 0.03 eV  (loss of formaldehyde)
3. CC/N=C1/SC1(S)SSCO; barrier 1.55 ± 0.03 eV; reaction energy +0.66 ± 0.03 eV
4. CC/N=C(/S)C(=S)OCSS; barrier 2.41 ± 0.03 eV; reaction energy +0.12 ± 0.03 eV
5. C/C=N/C(S)=C(/S)SSCO; barrier 2.42 ± 0.09 eV; reaction energy -0.01 ± 0.03 eV  ([1,5] hydrogen shift)
From CC1(NN)CC=C(Cl)C1
1. C=C(Cl)CC/C(C)=N/N; barrier 2.47 ± 0.03 eV; reaction energy +0.17 ± 0.03 eV
2. C=CC(Cl)C/C(C)=N/N; barrier 2.59 ± 0.03 eV; reaction energy +0.22 ± 0.03 eV
3. C=C[C@@]1(Cl)C[C@@]1(C)NN; barrier 2.88 ± 0.09 eV; reaction energy +1.11 ± 0.03 eV  ([1,3] shift of a group)
4. C=C1CC=C(Cl)C1.NN; barrier 3.31 ± 0.03 eV; reaction energy +0.99 ± 0.03 eV
5. NN[C@]12CC[C@](Cl)(C1)C2; barrier 3.32 ± 0.09 eV; reaction energy +0.36 ± 0.03 eV
6. C.N/N=C1\CC=C(Cl)C1; barrier 3.82 ± 0.09 eV; reaction energy +0.31 ± 0.03 eV  (loss of methane)
7. C/C=C(/Cl)C/C(C)=N/N; barrier 4.11 ± 0.03 eV; reaction energy +0.12 ± 0.03 eV